Loss of ethylene, calculated (gas phase, electronic energies; closed-shell steps only; from a machine-learned potential)

barrier in kJ/mol
- CCC(C#CCl)NSC → C=C.CSNC=C=CCl: 235 ± 3
- CCN1C=C[C@@H](C)O[C@@H]1C → C=C.C[C@@H]1CC=N[C@@H](C)O1: 248 ± 3
- BN(CC)C(F)C(=C)C → BNC(F)C(=C)C.C=C: 394 ± 3
- CCC(=C=N)N(C)S → C=C.CN(S)C#CN: 263 ± 2
- CCC/C(O)=C/CCO → C=C.C=C(O)CCCO: 266 ± 2
- CC1CN1 → C=C.C=N: 366 ± 1
- CCN[C@@H](SC)[C@H](Cl)NC → C=C.CN[C@@H](Cl)[C@@H](N)SC: 345 ± 3
- CCC(Br)/C(F)=C/SC → C=C.CSC/C(F)=C/Br: 273 ± 3
- CC/N=C1\C(C)=CCC1C → C=C.CC1=CCC(C)C1=N: 283 ± 3
- CCCCC(C)CCl → C=C.CCC(C)CCl: 401 ± 9